Calculated reactions, lowest barriers found (electronic energies, gas phase; reactants and products apart)

reactant: C=C=C(C=C)C=C=C(O)S
product: C=C=C(C=C)/C=C\C(=O)S
barrier: 41.2 ± 0.7 kcal/mol
reaction energy: -30.4 ± 0.7 kcal/mol

reactant: C=C=C(C=C)C=C=C(O)S
product: C=C=C(C=C)C=C=C=S.O
barrier: 42.7 ± 0.7 kcal/mol
reaction energy: 6.7 ± 0.7 kcal/mol

reactant: C=C=C(C=C)C=C=C(O)S
product: C=C=C(C=C)C=C=C=O.S
barrier: 51.6 ± 0.7 kcal/mol
reaction energy: 10.0 ± 0.7 kcal/mol

reactant: CC(=S)C1=CC1=O
product: C#CC(C)=S.[C-]#[O+]
barrier: 36.4 ± 0.5 kcal/mol
reaction energy: -7.5 ± 0.5 kcal/mol

reactant: CC(=S)C1=CC1=O
product: C=C(S)C1=CC1=O
barrier: 59.7 ± 0.5 kcal/mol
reaction energy: 1.2 ± 0.5 kcal/mol

reactant: CC(=S)C1=CC1=O
product: C#CC(=O)C(C)=S
barrier: 63.3 ± 0.5 kcal/mol
reaction energy: -6.8 ± 0.5 kcal/mol

reactant: C=NCC1OCC/C1=C\C
product: C=NCC(C)C1=COCC1
barrier: 30.5 ± 0.7 kcal/mol
reaction energy: -0.7 ± 0.7 kcal/mol

reactant: C=NCC1OCC/C1=C\C
product: C=C/C(=C\C)C(O)CN=C
barrier: 80.3 ± 0.7 kcal/mol
reaction energy: 7.4 ± 0.7 kcal/mol

reactant: C=NCC1OCC/C1=C\C
product: C/C=C1\[C@H]2CNC[C@@H]1OC2
barrier: 91.2 ± 0.7 kcal/mol
reaction energy: -12.2 ± 0.7 kcal/mol

reactant: C/C=C(/O)N1C=CNC1
product: C1=NCNC1.CC=C=O
barrier: 45.3 ± 0.6 kcal/mol
reaction energy: 8.3 ± 0.6 kcal/mol

reactant: C/C=C(/O)N1C=CNC1
product: C=C[C@]1(O)[C@@H]2CNCN21
barrier: 50.8 ± 0.6 kcal/mol
reaction energy: 9.1 ± 0.6 kcal/mol

reactant: C/C=C(/O)N1C=CNC1
product: C=NC/C=N/C(O)=C\C
barrier: 68.4 ± 0.6 kcal/mol
reaction energy: 2.4 ± 0.6 kcal/mol

reactant: CO[C@H]1C[C@@H]1N
product: COCCC=N
barrier: 54.6 ± 0.4 kcal/mol
reaction energy: -12.2 ± 0.4 kcal/mol

reactant: C[C@]1(N)O[C@H]2N[C@@H]1[C@@H]2Br
product: C=C(N)[C@@H]1N[C@H](O)[C@H]1Br
barrier: 41.4 ± 0.6 kcal/mol
reaction energy: -6.2 ± 0.6 kcal/mol

reactant: C[C@]1(N)O[C@H]2N[C@@H]1[C@@H]2Br
product: C[C@](N)(O)[C@@H]1NC=C1Br
barrier: 47.8 ± 0.6 kcal/mol
reaction energy: 4.5 ± 0.6 kcal/mol

reactant: C[C@]1(N)O[C@H]2N[C@@H]1[C@@H]2Br
product: C[C@](N)(O)[C@@H]1N=C[C@H]1Br
barrier: 47.9 ± 0.6 kcal/mol
reaction energy: -4.5 ± 0.6 kcal/mol

reactant: CC#CCSC.O=C1CCC1=S
product: CSCC1=C(C)OC2=C(CC2)S1
barrier: 22.0 ± 0.9 kcal/mol
reaction energy: -32.3 ± 0.8 kcal/mol

reactant: CC#CCSC.O=C1CCC1=S
product: CSC/C=C(\C)SC1=CCC1=O
barrier: 27.2 ± 0.8 kcal/mol
reaction energy: -35.3 ± 0.8 kcal/mol

reactant: CC#CCSC.O=C1CCC1=S
product: CSC=C=C(C)OC1CCC1=S
barrier: 34.4 ± 0.9 kcal/mol
reaction energy: -10.1 ± 0.8 kcal/mol

reactant: CC#CCSC.O=C1CCC1=S
product: CC#CCSCSC1=C(O)CC1
barrier: 51.6 ± 0.8 kcal/mol
reaction energy: -12.7 ± 0.8 kcal/mol

reactant: CCC(N)(SC)P(C)C
product: CCC(=N)P(C)C.CS
barrier: 41.4 ± 0.6 kcal/mol
reaction energy: 16.4 ± 0.6 kcal/mol

reactant: CCC(N)(SC)P(C)C
product: C/C=C(\N)P(C)C.CS
barrier: 42.8 ± 0.6 kcal/mol
reaction energy: 17.5 ± 0.6 kcal/mol

reactant: CCC(N)(SC)P(C)C
product: CCC(C)(N)P(C)SC
barrier: 49.5 ± 0.6 kcal/mol
reaction energy: -12.0 ± 0.6 kcal/mol

reactant: CCC(N)(SC)P(C)C
product: CCC(C)(N)SP(C)C
barrier: 75.7 ± 2.1 kcal/mol
reaction energy: -17.4 ± 0.6 kcal/mol

reactant: CCC(N)(SC)P(C)C
product: CS[C@H](C)[C@H](N)P(C)C
barrier: 77.8 ± 0.6 kcal/mol
reaction energy: 1.7 ± 0.6 kcal/mol

reactant: CCC(N)(SC)P(C)C
product: CC.CSC(=N)P(C)C
barrier: 98.8 ± 0.6 kcal/mol
reaction energy: 11.2 ± 0.6 kcal/mol